Computed reactions and their energies (electronic energies, gas phase; reactants and products apart; closed-shell steps only)

reactant: CC1=NC[C@H:1]([OH:2])[PH:3][C@H]1C
product: CC1=NC[CH:1]=[P:3]C1C.[OH2:2]
bonds: broken C1–O2, P3–H4; formed O2–H4
reaction energy: 7.3 ± 0.7 kcal/mol

reactant: CC1=NC[C@H:1]([OH:2])[PH:3][C@H]1C
product: C/C(=N/C[CH:1]=[O:2])C(C)[PH2:3]
bonds: broken C1–P3, O2–H4; formed P3–H4
reaction energy: 12.8 ± 0.6 kcal/mol

* * *

reactant: COC(=O)C(Br)C[NH:1]C(C)=[O:2]
product: COC(=O)C(Br)C/[N:1]=C(\C)[OH:2]
bonds: broken N1–H3; formed O2–H3
reaction energy: 14.5 ± 0.8 kcal/mol

reactant: COC(=O)[CH:2]([CH2:1]NC(C)=O)[Br:3]
product: COC(=O)/[CH:2]=[CH:1]/NC(C)=O.[BrH:3]
bonds: broken C1–H4, C2–Br3; formed Br3–H4
reaction energy: 13.6 ± 0.8 kcal/mol

reactant: COC(=O)[CH:2]([CH2:1]NC(C)=O)[Br:3]
product: COC(=O)/[CH:2]=[CH:1]\NC(C)=O.[BrH:3]
bonds: broken C1–H4, C2–Br3; formed Br3–H4
reaction energy: 7.9 ± 0.8 kcal/mol

reactant: COC([CH:2](Br)[CH2:1][NH:3]C(C)=O)=[O:4]
product: CC(=O)[N:3]=[CH2:1].CO/C(=[CH:2]/Br)[OH:4]
bonds: broken C1–C2, N3–H5; formed O4–H5
reaction energy: 61.3 ± 0.8 kcal/mol

reactant: COC(=O)C(Br)CNC([CH3:1])=[O:2]
product: COC(=O)C(Br)CNC(=[CH2:1])[OH:2]
bonds: broken C1–H3; formed O2–H3
reaction energy: 25.7 ± 0.8 kcal/mol

* * *

reactant: NC1=[CH:1][CH:2](N)[O:3]1.PC[C:4](P)=S
product: NC([C@@H:1]([CH:2]=[NH2+])[C@:4](P)([S-])CP)=[O:3]
bonds: broken C2–O3; formed C1–C4
reaction energy: -23.3 ± 0.8 kcal/mol

* * *

reactant: CC(C)(C)[CH:2]([CH2:1][SiH3:4])[Br:3]
product: CC(C)(C)[CH:2]=[CH2:1].[Br:3][SiH3:4]
bonds: broken C1–Si4, C2–Br3; formed Br3–Si4
reaction energy: -1.4 ± 0.6 kcal/mol

reactant: CC(C)(C)[CH:2]([CH2:1][SiH3])[Br:3]
product: CC(C)(C)/[CH:2]=[CH:1]/[SiH3].[BrH:3]
bonds: broken C1–H4, C2–Br3; formed Br3–H4
reaction energy: 19.5 ± 0.6 kcal/mol

reactant: C[C:3](C)([CH:1](C[SiH3])[Br:2])[CH3:4]
product: C[C:3](C)([CH:1](C[SiH3])[CH3:4])[Br:2]
bonds: broken C1–Br2, C3–C4; formed C1–C4, Br2–C3
reaction energy: -0.3 ± 0.6 kcal/mol

reactant: CC(C)(C(Br)[CH2:1][SiH3:2])[CH3:3]
product: CC(C)(C(Br)[CH3:1])[CH2:3][SiH3:2]
bonds: broken C1–Si2, C3–H4; formed C1–H4, Si2–C3
reaction energy: 0.5 ± 0.6 kcal/mol

reactant: CC(C)(C)[CH:1](Br)C[SiH3:2]
product: CC(C)(C)[C:1]1(Br)C[SiH2:2]1.[H:3][H:4]
bonds: broken C1–H3, Si2–H4; formed C1–Si2, H3–H4
reaction energy: 46.1 ± 0.6 kcal/mol

* * *

reactant: CC(Br)[SH:1].[CH2:2]=[PH:3]
product: CC(Br)[S:1][PH:3][CH3:2]
bonds: broken S1–H4; formed S1–P3, H4–C2
reaction energy: -41.0 ± 0.4 kcal/mol

* * *

reactant: CC(O)(N1OO1)[N:4]=[CH2:3].Cl/[CH:1]=C\[CH2:2]Br
product: C[C@@](O)(N1OO1)[N:4]([C@@H:1](Cl)/C=[CH:2]/Br)[CH3:3]
bonds: broken C2–H5; formed C1–N4, H5–C3
reaction energy: -15.0 ± 0.9 kcal/mol

reactant: C=NC(C)(N1OO1)[OH:3].Cl/[CH:1]=[CH:2]\CBr
product: C=N[C@@](C)(N1OO1)[O:3][C@H:1](Cl)[CH2:2]CBr
bonds: broken O3–H4; formed C1–O3, C2–H4
reaction energy: -15.7 ± 0.9 kcal/mol

* * *

reactant: O=[N+:1](CCBr)[O-:2].[N+](#[CH:3])[O-:4]
product: [O-][N+:1]1(CCBr)[O:2][CH:3]=N[O:4]1
bonds: formed N1–O4, O2–C3
reaction energy: 1.8 ± 0.7 kcal/mol

* * *

reactant: CC(Br)C(=[O:1])[OH:2].[CH2:3]=[PH:4]
product: CC(Br)C([O:1][PH:4][CH3:3])=[O:2]
bonds: broken O2–H5; formed O1–P4, H5–C3
reaction energy: -33.9 ± 0.6 kcal/mol

reactant: CC(Br)C(=[O:1])[OH:2].[CH2:3]=[PH:4]
product: CC(Br)C([O:1][CH2:3][PH2:4])=[O:2]
bonds: broken O2–H5; formed O1–C3, H5–P4
reaction energy: -13.8 ± 0.6 kcal/mol

reactant: C[CH:1](Br)C(O)=[O:2].[CH2:3]=[PH:4]
product: C/[C:1](Br)=C(\O)[O:2][PH:4][CH3:3]
bonds: broken C1–H5; formed O2–P4, H5–C3
reaction energy: -8.7 ± 0.6 kcal/mol

reactant: CC(Br)[C:1](O)=[O:2].[CH2:3]=[PH:4]
product: C[C@H](Br)[C@@:1]1(O)[O:2][PH:4][CH2:3]1
bonds: formed C1–C3, O2–P4
reaction energy: -14.5 ± 0.6 kcal/mol

reactant: C[CH:1](Br)C(O)=[O:2].[CH2:3]=[PH:4]
product: C/[C:1](Br)=C(\O)[O:2][CH2:3][PH2:4]
bonds: broken C1–H5; formed O2–C3, H5–P4
reaction energy: 14.0 ± 0.6 kcal/mol

reactant: C=[PH:3].CC(Br)[C:1](O)=[O:2]
product: C=[P:3][O:2][C@H:1](O)[C@H](C)Br
bonds: broken P3–H4; formed C1–H4, O2–P3
reaction energy: -14.3 ± 0.6 kcal/mol